Loss of hydrogen fluoride, calculated barrier and reaction energy (gas phase, no zero-point energy; products apart; closed-shell steps only; from a machine-learned potential, ±0.6 kcal/mol)

(barrier, reaction energy; kcal/mol)
C=CNC(C)F | C=C/N=C/C.F | 46.5 | 14.2
NC(N)(Cl)C/N=C\F | F.[C-]#[N+]CC(N)(N)Cl | 55.1 | 18.6
CC(C)[C@@](C)(F)[C@@H](F)Cl | C=C(C(C)C)C(F)Cl.F | 61.4 | 15.7
FCCC1CCO1 | C=CC1CCO1.F | 63.4 | 14.0
CC1=C[C@@H](F)[C@H]2CN12 | CC1=C=CC2CN12.F | 64.2 | 72.2
CNC(CN)CF | C=C(CN)NC.F | 66.0 | 4.8
CCC(F)(Cl)OBO | C/C=C(/Cl)OBO.F | 67.1 | 21.4
C=C=C(S)C(C)(F)Br | C=C=C(S)C(=C)Br.F | 68.1 | 14.5
C=CC[C@@H](/N=C/C)[C@@](C)(F)Br | C=CCC(/N=C/C)=C(\C)Br.F | 69.3 | 14.8
C#CCC(=C)C(=C)F | C#CCC(=C)C#C.F | 77.4 | 29.0